Calculated reaction energies (gas phase, electronic energies; products apart, ions in contact; closed-shell steps only; machine-learned potential)

From CN[C@H](O)C[C@H](C)Cl

| product | reaction energy (kcal/mol) |
|---|---|
| CC(Cl)CC=O.CN | 15.5 ± 0.6 |
| C/N=C\CC(C)Cl.O | 15.6 ± 0.6 |
| C=CCC(O)NC.Cl | 22.6 ± 0.6 |
| C/N=C/CC(C)Cl.O | 11.1 ± 0.6 |
| C/C=C/C(O)NC.Cl | 21.4 ± 0.6 |
| CC(C)Cl.CNC=O | -1.5 ± 0.6 |
| CC(Cl)/C=C/O.CN | 23.5 ± 0.6 |

From C/C=N/[C@H](C)[C@]1(F)C=NOC1

| product | reaction energy (kcal/mol) |
|---|---|
| C/C=N\C(C)N1C=C(F)CO1 | 27.4 ± 0.8 |
| C/C=N/[C@H](C)[C@](F)(C=N)C=O | -19.9 ± 0.8 |
| C/C=N/CC.Fc1cnoc1 | 15.0 ± 0.8 |
| C=C(F)/C=N\[O-].CC=[N+]=CC | 70.5 ± 2.1 |

From C=C1NC(C)=C1O

| product | reaction energy (kcal/mol) |
|---|---|
| C=C=C(O)C(C)=N | -7.2 ± 0.5 |
| C=C1N[C@]2(C)O[C@H]12 | 9.2 ± 0.5 |
| C[C@]12N[C@]1(C)C2=O | 13.3 ± 0.5 |
| CC1=NC(C)=C1O | 18.2 ± 0.5 |
| C=C1N2[C@H](C)[C@@]12O | 19.5 ± 0.5 |
| C#C/C(O)=C(/C)N | -3.3 ± 0.5 |
| C=CNC(C)=C=O | -10.0 ± 0.5 |